Computed reactions and their energies (electronic energies, gas phase; reactants and products apart; closed-shell steps only; ±0.6 kcal/mol)

{
  "reactant": "CCSC(C)(S)CO",
  "reactions_kcal_mol": [
    {
      "product": "CC(=S)CO.CCS",
      "reaction_energy": 17
    },
    {
      "product": "C=C(CO)SCC.S",
      "reaction_energy": 21,
      "type": "loss of hydrogen sulfide"
    },
    {
      "product": "CCSC(C)C=O.S",
      "reaction_energy": 10,
      "type": "loss of hydrogen sulfide"
    },
    {
      "product": "C=C.CC(S)(S)CO",
      "reaction_energy": 26,
      "type": "loss of ethylene"
    },
    {
      "product": "CCSC(C)=S.CO",
      "reaction_energy": 14,
      "type": "loss of methanol"
    },
    {
      "product": "C.CCSC(=S)CO",
      "reaction_energy": 8,
      "type": "loss of methane"
    }
  ]
}

* * *

{
  "reactant": "CNCC#C/N=C/C(O)O",
  "reactions_kcal_mol": [
    {
      "product": "CNCC#C/N=C/C=O.O",
      "reaction_energy": 11,
      "type": "loss of water"
    }
  ]
}

* * *

{
  "reactant": "C/C(CC(C)O)=N/C#CN=S",
  "reactions_kcal_mol": [
    {
      "product": "CC1=N[C@H](C#[N+][S-])O[C@@H](C)C1",
      "reaction_energy": -35
    },
    {
      "product": "C/C(CC(C)O)=N/C(=S)C#N",
      "reaction_energy": -54,
      "type": "[1,3] shift of a group"
    }
  ]
}

* * *

{
  "reactant": "C=NSN(C)C.S/C=C\\OCCl",
  "reactions_kcal_mol": [
    {
      "product": "CN(C)SN(C)C(C=S)OCCl",
      "reaction_energy": -18,
      "type": "addition"
    },
    {
      "product": "CN(C)SNCC(Cl)O/C=C\\S",
      "reaction_energy": -28,
      "type": "addition"
    },
    {
      "product": "CN(C)S/N=C/C(CS)OCCl",
      "reaction_energy": -31,
      "type": "addition"
    }
  ]
}

* * *

{
  "reactant": "C/C=C(\\N)CC=N",
  "reactions_kcal_mol": [
    {
      "product": "C#N.C=C(N)CC",
      "reaction_energy": 9,
      "type": "loss of hydrogen cyanide"
    },
    {
      "product": "C[C@H]1C(=N)C[C@H]1N",
      "reaction_energy": 6
    },
    {
      "product": "C=C[C@]1(N)C[C@H]1N",
      "reaction_energy": 16
    },
    {
      "product": "CCC(=N)CC=N",
      "reaction_energy": -2,
      "type": "[1,3] hydrogen shift"
    }
  ]
}

* * *

{
  "reactant": "N=CC#CC=O",
  "reactions_kcal_mol": [
    {
      "product": "OC=C=C1C=N1",
      "reaction_energy": 37
    },
    {
      "product": "N=CC1=CC1=O",
      "reaction_energy": 6
    },
    {
      "product": "N=C=C=C=CO",
      "reaction_energy": 19,
      "type": "[1,5] hydrogen shift"
    },
    {
      "product": "NC=C=C=C=O",
      "reaction_energy": 6,
      "type": "[1,5] hydrogen shift"
    }
  ]
}